Computed reactions, easiest found (gas phase, no zero-point energy; relative to separate molecules; closed-shell steps only; ±0.4 kcal/mol)

From C#CC.CNC
- C=C(C)CNC: activation energy 59.5 kcal/mol   ΔE -37.2 kcal/mol